Easiest reactions found, calculated (gas phase, electronic energies; products apart)

C=N/C(=C(\C)CC)C(C)N

| product | barrier (kcal/mol) | reaction energy (kcal/mol) |
|---|---|---|
| CC[C@@]1(C)CN=C1[C@H](C)N | 39.1 ± 0.7 | -1.6 ± 0.7 |
| CC/C(C)=C1/NCNC1C | 49.4 ± 0.7 | -12.1 ± 0.7 |
| CC=N.CCC(C)=C=NC | 60.7 ± 0.7 | +24.1 ± 0.7 |
| C=CN.CCC(C)=C=NC | 62.7 ± 0.7 | +27.1 ± 0.7 |
| CC[C@@H]1CCN=C1[C@H](C)N | 73.1 ± 0.7 | -23.7 ± 0.7 |
| C=N[C@@]1([C@H](C)CC)C[C@@H]1N | 75.6 ± 2.1 | +9.5 ± 0.7 |
| C/N=C(\C(C)N)C1(C)CC1 | 93.2 ± 0.7 | +8.2 ± 0.7 |